Lowest calculated barriers found (gas phase, electronic energies; products apart; closed-shell steps only)

From CC(=O)COCOCc1ccco1
→ C=C1CC=CO1.CC(=O)COC=O: activation energy 2.37 ± 0.03 eV, ΔE 0.18 ± 0.02 eV
→ C/C(O)=C\OCOCc1ccco1: activation energy 3.09 ± 0.02 eV, ΔE 0.58 ± 0.02 eV  ([1,3] hydrogen shift)
→ C/C(O)=C/OCOCc1ccco1: activation energy 3.22 ± 0.02 eV, ΔE 0.24 ± 0.02 eV  ([1,3] hydrogen shift)
→ CC(=O)COCO/C=C1/C=CCO1: activation energy 3.96 ± 0.02 eV, ΔE 0.75 ± 0.02 eV  ([1,5] hydrogen shift)
→ CC(C)=O.O=COCc1ccco1: activation energy 4.83 ± 0.02 eV, ΔE -0.63 ± 0.02 eV  (loss of acetone)

From CS(=O)(=O)COCOCCCl
→ CS(=O)(O)=COCOCCCl: activation energy 2.75 ± 0.03 eV, ΔE 2.28 ± 0.03 eV  ([1,3] hydrogen shift)
→ C=S(=O)(O)COCOCCCl: activation energy 2.84 ± 0.03 eV, ΔE 2.03 ± 0.03 eV  ([1,3] hydrogen shift)
→ COCCCl.CS(=O)(=O)C=O: activation energy 3.12 ± 0.03 eV, ΔE 0.72 ± 0.03 eV
→ C=S(C)(=O)O.O=COCCCl: activation energy 3.82 ± 0.03 eV, ΔE 1.33 ± 0.03 eV

From OCCOCOCC1CO1
→ CC(=O)COCOCCO: activation energy 2.69 ± 0.09 eV, ΔE -1.27 ± 0.02 eV
→ O=CCCOCOCCO: activation energy 2.78 ± 0.09 eV, ΔE -1.07 ± 0.02 eV
→ OC/C=C/OCOCCO: activation energy 2.97 ± 0.02 eV, ΔE -0.60 ± 0.02 eV
→ OC/C=C\OCOCCO: activation energy 3.01 ± 0.02 eV, ΔE -0.43 ± 0.02 eV
→ C=O.COCOCC1CO1: activation energy 4.54 ± 0.02 eV, ΔE 0.83 ± 0.02 eV  (loss of formaldehyde)

From CC(=O)NCOCOCOc1ccccc1
→ C.O=C=NCOCOCOc1ccccc1: activation energy 3.80 ± 0.05 eV, ΔE 0.70 ± 0.05 eV  (loss of methane)